Calculated reaction energies (electronic energies, gas phase; reactants and products apart; from a machine-learned potential, ±0.8 kcal/mol)

Start: CCC(O)(Br)OC(=O)O
1. CCC(=O)Br.O=C(O)O; ΔE 2 kcal/mol
2. Br.CCC(=O)OC(=O)O; ΔE 7 kcal/mol  (loss of hydrogen bromide)
3. CCC(=O)O.O=C(O)Br; ΔE 5 kcal/mol
4. C/C=C(\O)Br.O=C(O)O; ΔE 22 kcal/mol

---

Start: C#C[C@@H](C)C(=N)N[C@H](C)N=O
1. C#C[C@@H](C)C(=N)[N-][C@H](C)[NH+]=O; ΔE 30 kcal/mol  ([1,3] hydrogen shift)
2. C=C=CC.CC(N=O)NC#N; ΔE 21 kcal/mol
3. C=C=CC.CC(N=O)N=C=N; ΔE 25 kcal/mol
4. Cc1cc[nH]c1NC(C)N=O; ΔE -34 kcal/mol
5. C#CCC.CC(N=O)N=C=N; ΔE 25 kcal/mol

---

Start: O=C/C=C/c1ccc(C(F)(F)F)cc1.P
1. O=CCC(P)c1ccc(C(F)(F)F)cc1; ΔE -18 kcal/mol  (addition)
2. FC(F)(F)c1ccc(C/C=C\OP)cc1; ΔE -15 kcal/mol  (addition)

---

Start: CC(=O)OC(C)(O)C=O
1. CC(=O)C=O.CC(=O)O; ΔE 11 kcal/mol  (loss of acetic acid)
2. C=C(O)C=O.CC(=O)O; ΔE 13 kcal/mol  (loss of acetic acid)
3. C=C1O[C@@H](O)[C@](C)(O)O1; ΔE 17 kcal/mol
4. CC(=O)O[C@@]1(C)O[C@@H]1O; ΔE 20 kcal/mol

---

Start: CC(C)(C)/C=C/C=O.O
1. CC(C)(C)/C=C/C(O)O; ΔE -6 kcal/mol  (addition)
2. CC(C)(C)C(O)CC=O; ΔE -11 kcal/mol  (addition)
3. CC(C)(C)C(O)/C=C/O; ΔE -2 kcal/mol  (addition)
4. CC(C)(C)CC(O)C=O; ΔE -9 kcal/mol  (addition)

---

Start: C=CC(=C)C.CS(=O)CN
1. C/C=C(/C)CNCS(C)=O; ΔE -13 kcal/mol  (addition)
2. C=CC(C)CNCS(C)=O; ΔE -10 kcal/mol  (addition)
3. C=CC(C)(C)O[S+]([CH2-])CN; ΔE 14 kcal/mol  (addition)

---

Start: C#N.O=C/C=C\c1ccncc1
1. N#CC(/C=C\O)c1ccncc1; ΔE -18 kcal/mol  (addition)
2. O=C/C=C\C1=C[C@@H]2C=N[C@H]1C=N2; ΔE 14 kcal/mol  ([4+2] cycloaddition)
3. N#CC(C=O)/C=C1\C=CN=CC1; ΔE 6 kcal/mol  (addition)

---

Start: C=C(C)CS.N=C(N)C=C=O
1. C=C(CS)C/C(O)=C/C(=N)N; ΔE -19 kcal/mol  (addition)
2. CC1(CS)CC(=O)C=C(N)N1; ΔE -45 kcal/mol  ([4+2] cycloaddition)
3. CC1(CS)CNC(N)=CC1=O; ΔE -44 kcal/mol  ([4+2] cycloaddition)
4. C=C(C)CSC(=O)CC(=N)N; ΔE -33 kcal/mol  (addition)
5. C=C(CS)CO/C=C\C(=N)N; ΔE -3 kcal/mol  (addition)
6. C[C@@]1(CS)C[C@H](C(=N)N)C1=O; ΔE -26 kcal/mol  ([2+2] cycloaddition)